Computed reactions, easiest found (gas phase, electronic energies; relative to separate molecules; products apart, ions in contact)

Start: S=CNS
- S/C=N/S: barrier 36.6 ± 0.3 kcal/mol, reaction energy 7.0 ± 0.3 kcal/mol  ([1,3] hydrogen shift)
- N=CSS: barrier 39.6 ± 0.3 kcal/mol, reaction energy -8.0 ± 0.3 kcal/mol  ([1,3] shift of a group)
- SC1NS1: barrier 47.4 ± 0.3 kcal/mol, reaction energy 16.7 ± 0.3 kcal/mol
Start: B/C(=C\C)CN.C=CC(=N)SF
- C[C@@H]1NC(SF)=CC[C@]12[BH2-][NH2+]C2: barrier 13.5 ± 0.8 kcal/mol, reaction energy -50.9 ± 0.8 kcal/mol
- C=CC(=N)S[C@@H](C)[C@@H](BF)CN: barrier 20.2 ± 0.8 kcal/mol, reaction energy -87.0 ± 0.8 kcal/mol
Start: CO[C@@]1(C)[C@H](Cl)[C@]1(C)N
- CO/C(C)=C/C(C)=[NH2+].[Cl-]: barrier 27.0 ± 0.7 kcal/mol, reaction energy -13.3 ± 0.6 kcal/mol  (loss of chloride)
- CO/C(C)=C/C(C)=N.Cl: barrier 27.7 ± 0.7 kcal/mol, reaction energy -1.1 ± 0.6 kcal/mol  (loss of hydrogen chloride)
Start: C=C1C2=C1C2=O.N#COC(=S)Br
- N#COC1(Br)CC2=C=C([O-])C2=[S+]1: barrier 9.2 ± 2.2 kcal/mol, reaction energy -39.1 ± 0.9 kcal/mol
Start: CC1=NC(C)=C(Br)ON1
- CC(=N)/N=C(/C)C(=O)Br: barrier 22.5 ± 2.1 kcal/mol, reaction energy -43.0 ± 0.6 kcal/mol  (ring opening)
- C=C1NOC(Br)=C(C)N1: barrier 65.6 ± 0.6 kcal/mol, reaction energy 8.8 ± 0.7 kcal/mol  ([1,3] hydrogen shift)
Start: SC[C@@H]1C[C@H]1Br
- C=CC(Br)CS: barrier 45.6 ± 0.4 kcal/mol, reaction energy -9.0 ± 0.4 kcal/mol
- CC(Br)/C=C\S: barrier 63.5 ± 0.4 kcal/mol, reaction energy -11.4 ± 0.4 kcal/mol